Lowest calculated barriers found (gas phase, electronic energies; products apart; machine-learned potential)

From CC1=C=C(C)[C@@H](C)[C@@H](C)C1=O
- C=C1C=C(C)[C@@H](C)[C@@H](C)C1=O: activation energy 53.4 ± 0.5 kcal/mol   ΔE = -39.2 ± 0.4 kcal/mol
- C=CC(C)=C=C(C)/C(O)=C/C: activation energy 63.7 ± 0.5 kcal/mol   ΔE = 1.7 ± 0.5 kcal/mol


From C[C@@H]1O[C@H]1SOCl
- CC1OC1S(=O)Cl: activation energy 10.1 ± 2.1 kcal/mol   ΔE = -42.0 ± 0.5 kcal/mol
- CC(Cl)OC=S=O: activation energy 19.7 ± 2.1 kcal/mol   ΔE = -50.4 ± 0.5 kcal/mol
- CC(C=O)SOCl: activation energy 48.2 ± 0.6 kcal/mol   ΔE = -20.8 ± 0.5 kcal/mol
- C=CC(O)SOCl: activation energy 61.2 ± 0.5 kcal/mol   ΔE = -7.6 ± 0.5 kcal/mol


From C/C(=C\CO)OC(C)O
- CC(=O)CCO.CC=O: activation energy 31.1 ± 0.4 kcal/mol   ΔE = -2.4 ± 0.4 kcal/mol
- C/C(O)=C\CO.CC=O: activation energy 46.3 ± 0.4 kcal/mol   ΔE = 10.9 ± 0.4 kcal/mol
- C=CO.CC(=O)CCO: activation energy 48.1 ± 0.4 kcal/mol   ΔE = 6.9 ± 0.4 kcal/mol
- C=CO/C(C)=C/CO.O: activation energy 72.2 ± 0.4 kcal/mol   ΔE = 20.4 ± 0.4 kcal/mol


From CC1=C2NCN2C[SiH2]1
- C=[NH+]C1=C(C)[SiH2]C[N-]1: activation energy 38.9 ± 2.1 kcal/mol   ΔE = 23.4 ± 2.1 kcal/mol
- C=[N+]1C[SiH2]C(C)=C1[NH-]: activation energy 44.8 ± 0.7 kcal/mol   ΔE = 6.7 ± 0.6 kcal/mol
- CC1=C2[N-]C[NH+]2C[SiH2]1: activation energy 69.5 ± 0.6 kcal/mol   ΔE = 28.6 ± 0.6 kcal/mol
- CC1[SiH2]CN2CN=C12: activation energy 71.2 ± 0.6 kcal/mol   ΔE = -3.8 ± 0.6 kcal/mol
- C/[SiH]=C(/C)C1=NCN1: activation energy 78.3 ± 0.6 kcal/mol   ΔE = 11.0 ± 0.6 kcal/mol


From C1O[C@@H]2S[C@H]12
- C=CSC=O: activation energy 40.1 ± 2.0 kcal/mol   ΔE = -28.6 ± 0.4 kcal/mol
- O=CC1CS1: activation energy 42.2 ± 0.4 kcal/mol   ΔE = -27.5 ± 0.4 kcal/mol
- SC1=COC1: activation energy 44.2 ± 0.4 kcal/mol   ΔE = 1.3 ± 0.3 kcal/mol
- S=C1COC1: activation energy 44.2 ± 0.4 kcal/mol   ΔE = -3.8 ± 0.3 kcal/mol
- [CH-]1C2CO[S+]12: activation energy 55.2 ± 0.5 kcal/mol   ΔE = 37.8 ± 0.4 kcal/mol
- SC1=CCO1: activation energy 55.3 ± 2.0 kcal/mol   ΔE = -0.2 ± 0.3 kcal/mol
- S=CC1CO1: activation energy 57.1 ± 0.4 kcal/mol   ΔE = -2.4 ± 0.4 kcal/mol
- SC1C=CO1: activation energy 67.0 ± 2.0 kcal/mol   ΔE = 0.7 ± 0.3 kcal/mol


From CN[Si](C)(C)C(=O)Cl
- CN[Si](C)(C)Cl.[C-]#[O+]: activation energy 11.0 ± 0.6 kcal/mol   ΔE = -24.2 ± 0.6 kcal/mol
- CN1C(=O)[Si]1(C)C.Cl: activation energy 48.1 ± 0.6 kcal/mol   ΔE = 37.4 ± 0.6 kcal/mol
- CN1C(O)(Cl)[Si]1(C)C: activation energy 71.8 ± 0.6 kcal/mol   ΔE = 39.6 ± 0.6 kcal/mol